Calculated reactions (gas phase, no zero-point energy; products apart; ±1.8 kJ/mol)

C=C1N[NH:1][CH:2]1[Cl:3] → C=C1N[N:1]=[CH:2]1.[ClH:3] (loss of hydrogen chloride): broken N1-H4, C2-Cl3; formed Cl3-H4; barrier 125 kJ/mol   ΔE = 52 kJ/mol

Cl[CH:3]1NN[C:2]1=[CH2:1] → Cl[C@@:3]12NN[C@@H:2]1[CH2:1]2 (rearrangement): broken C3-H4; formed C1-C3, C2-H4; barrier 347 kJ/mol   ΔE = 94 kJ/mol

ClC1[C:2](=[CH2:1])N[NH:3]1 → Cl[C@@H]1[C@@:2]2([CH3:1])N[N:3]12 (rearrangement): broken N3-H4; formed C1-H4, C2-N3; barrier 354 kJ/mol   ΔE = 64 kJ/mol